Computed activation energies (electronic energies, gas phase; relative to separate molecules; closed-shell steps only; from a machine-learned potential)

product, barrier (kJ/mol)

CNN(CN)C(=S)C(=O)CBr
C/N=[N+](CN)\C([S-])=C(/O)CBr	196 ± 9
C=N.NC/N=C(/S)C(=O)CBr	207 ± 3
CNS/C(=N/CN)C(=O)CBr	280 ± 9
CBr.CNN1CNC(=O)C1=S	281 ± 3
CNN(CN)C(=S)/C(O)=C/Br	293 ± 3

* * *

Fc1ccc([SiH2]Cl)cc1.[CH2-][S+](C)C
C[S+](C)CC1(F)C=C[C-]([SiH2]Cl)C=C1	83 ± 4
C[S+](C)CC1C=C([SiH2]Cl)[CH-]C=C1F	115 ± 4

* * *

NNC=C=O
N=[NH+]/C=C/[O-]	148 ± 2
N/N=C/C=O	227 ± 1
C#CO.N=N	237 ± 2

* * *

C=C(/C=C(/N)O)NC
CN/C(C)=C/C(N)=O	51 ± 2
C=C(/C=C(/[NH3+])[O-])NC	171 ± 2
C=C(C=C=O)NC.N	188 ± 2
C=C(CC(=N)O)NC	273 ± 2
CN/C(C)=C/C(=N)O	283 ± 2

* * *

C=CCCC(N)CN
C=C(N)CN.C=CC	242 ± 2
C=CCC/C=C\N.N	312 ± 2
NCC(N)CC1CC1	322 ± 9
N[C@@H]1CCCC[C@@H]1N	421 ± 3
C=CCCC=N.CN	437 ± 3
C=CCCCN.C=N	448 ± 2

* * *

CC(C)N1CC1
CC(C)[NH+]1[CH-]C1	280 ± 2
C1CN1.C=CC	314 ± 2
CCN1CC1C	494 ± 2

* * *

CC=C=CSC(C)SN
C/C=C1\[CH-]SC(C)S[NH2+]1	149 ± 3
C/C=C1/[CH-]SC(C)S[NH2+]1	152 ± 3
C#CCC.CC(=S)SN	179 ± 3
C/C=C/C=S.C=CSN	186 ± 3
C/C=C\C=S.C=CSN	188 ± 3
C=CSN.CC=C=CS	249 ± 9

* * *

O=CN1CC1
C1=NCCO1	174 ± 1
C=[N+]([CH2-])C=O	179 ± 2
C=C/N=C\O	230 ± 2
CCN=C=O	246 ± 9
C1CN1.[C-]#[O+]	318 ± 2
C1=NC1.C=O	367 ± 2

* * *

CC(CN)N1CSN1C
C/N=[N+](\C[S-])C(C)CN	120 ± 9
C=[N+](C(C)CN)N(C)[S-]	127 ± 3
C/N=S1\CN1C(C)CN	136 ± 9
C=NC(C)CN.CN=S	159 ± 9
C=NNC(C)CN.C=S	275 ± 3

* * *

C=CC1CN1C(N)=O
C=C[CH-][N+](=C)C(N)=O	143 ± 3
C=CC1C[NH+]1C(=N)[O-]	192 ± 2
C=C=CC/N=C(/N)O	202 ± 2
NC1=NC[C@@H]2C[C@@H]2O1	228 ± 2
C=CC/C=N\C(N)=O	287 ± 9

* * *

FC1C/C1=C\Cl.O=C=C(F)S
O=C1S[C@@]1(F)[C@]1(CCl)C[C@@H]1F	82 ± 3
O=C1C/C(=C\Cl)[C@@H](F)[C@]1(F)S	147 ± 3

* * *

C/[O+]=C(/O)CC1CC1
CO.[O+]#CCC1CC1	201 ± 1